Isomers, calculated energies in kcal/mol (gas phase, no zero-point energy; best shapes found; from a machine-learned potential, ±0.6 kcal/mol)

isomer,energy
C[C@@H]1OC[C@H](C2CC2)C1=O,0.0
C[C@@H]1OCC(=C2CC2)[C@@H]1O,23.6
CCOCC(C=O)=C1CC1,29.8

isomer,energy
C[C@@]12S[C@@H]1[C@H](Br)C[C@@H]2Cl,0.0
C=C1[C@@H](Cl)C[C@@H](Br)[C@H]1S,10.3
C=C1[C@H](S)C[C@H](Br)[C@@H]1Cl,10.9
C=C[C@@H](Cl)C[C@@H](Br)C=S,28.5
S[C@@H]1[C@H]2C[C@H](Cl)[C@@]12CBr,35.5